[1,2] shift of a group: 6 computed examples (gas phase, electronic energies; closed-shell steps only; machine-learned potential)

(barrier; kcal/mol)
SCSCBr>>[CH2-][S+](Br)CS  39 ± 1
CCSC(C)(Cl)CC>>CC[C-](C)[S+](Cl)CC  36 ± 1
O=C1OCC1[N+](=O)[O-]>>O=NOC1COC1=O  68 ± 1
C[BH2-]N(C#[NH+])C[N+](=O)[O-]>>C[BH2-]N(C#[NH+])CON=O  64 ± 1
C/C(=C/N)SC(C)ON>>C/C(=C/N)SC(C)[NH2+][O-]  56 ± 2
B[C@@H]1N[SiH2][C@@H]1OC>>COC1[BH2-]C=[NH+][SiH2]1  16 ± 1